Easiest calculated reactions found for CC(=O)OC=O, by partner (gas phase, no zero-point energy; reactants and products apart; closed-shell steps only; machine-learned potential, ±0.6 kcal/mol)

| partner | products | barrier (kcal/mol) | reaction energy (kcal/mol) |
|---|---|---|---|
| trimethylphosphine | CC(=O)O.CP(C)CC=O | 68 | -3 |
| phenol | C[C@@](O)(OC=O)[C@@H]1C=CC=CC1=O | 28 | 7 |
| water | CC(=O)O.O=CO | 31 | -13 |
| methylamine | CC(=O)O.CNC=O | 2 | -19 |
| hydroxylamine | CC(=O)OC(O)NO | 24 | -15 |